[R]C1NC(=O)C1N(C)C (retro-[2+2] cycloaddition): computed barriers for 5 substituents R (gas phase, electronic energies; products apart; lowest routes found; machine-learned potential, ±3 kJ/mol)

R = 2-thienyl: CN(C)[C@H]1C(=O)N[C@@H]1c1cccs1 → CN(C)/C=C/c1cccs1.N=C=O

| R | barrier (kJ/mol) | reaction energy (kJ/mol) |
|---|---|---|
| 2-thienyl | 209 | 14 |
| ethyl | 210 | 33 |
| allyl | 217 | 32 |
| hydroxymethyl | 222 | 26 |
| H | 226 | 19 |